Computed reactions, easiest found (gas phase, electronic energies; products apart; machine-learned potential)

Start: CCSC#CC#CC(C)O

| product | reaction energy (kcal/mol) | barrier (kcal/mol) | kind |
|---|---|---|---|
| C=C.CC(O)C#CC=C=S | 18 ± 1 | 44 ± 1 | loss of ethylene |
| C=CC#CC#CSCC.O | 11 ± 1 | 70 ± 1 | loss of water |
| C#CC#CSCC.CC=O | 16 ± 1 | 77 ± 1 | loss of acetaldehyde |
| CCSC#C/C=C1/OC1C | 5 ± 1 | 83 ± 1 |  |

* * *

Start: C=C(N)C1=CC(N)C1=C

| product | reaction energy (kcal/mol) | barrier (kcal/mol) | kind |
|---|---|---|---|
| C=C=C(/C=C\N)C(=C)N | 1 ± 1 | 47 ± 1 | ring opening |
| C=C(N)C(=C)C(=C)C=N | -10 ± 1 | 67 ± 2 |  |
| C=C/C(=C\C=N)C(=C)N | -11 ± 1 | 89 ± 1 |  |